Calculated relative energies of isomers, eV (gas phase, electronic energies; best shapes found; from a machine-learned potential, ±0.02 eV)

C/N=C1/C(=N\C)N1C < C/N=C(/C#[N+]C)[N-]C ≈ C/N=C(\C#[N+]C)[N-]C
0.00, 0.50, 0.50